Substituent effects on [R]C=CCCl with vinyl alcohol (addition), computed (gas phase, electronic energies; relative to separate molecules; lowest routes found)

R = dihydroxyboryl: C=CO.OB(O)/C=C/CCl → C=COC(CCl)CB(O)O

barrier, reaction energy (eV)
hydroxymethyl: 2.23 ± 0.03, -0.72 ± 0.03
silyl: 2.07 ± 0.02, -0.69 ± 0.02
H: 2.15 ± 0.02, -0.79 ± 0.02
cyclobutyl: 2.27 ± 0.03, -0.67 ± 0.03
tert-butyl: 2.24 ± 0.03, -0.59 ± 0.03
dimethylphosphino: 2.31 ± 0.03, -0.62 ± 0.03
dihydroxyboryl: 2.12 ± 0.03, -0.64 ± 0.03
ethynyl: 2.26 ± 0.03, -0.65 ± 0.03
4-chlorophenyl: 2.35 ± 0.04, -0.63 ± 0.04